Calculated reactions, lowest barriers found (electronic energies, gas phase; relative to separate molecules; products apart, ions in contact; closed-shell steps only; machine-learned potential)

{"reactant": "C/N=C(/C)C(Br)CCNN", "reactions_kcal_mol": [{"product": "Br.C=N/C(C)=C/CCNN", "barrier": 47.3, "reaction_energy": 21.1, "error": 0.7, "type": "loss of hydrogen bromide"}, {"product": "Br.C=N/C(C)=C\\CCNN", "barrier": 59.5, "reaction_energy": 22.2, "error": 0.8, "type": "loss of hydrogen bromide"}, {"product": "C/N=C(/C)N(N)CCCBr", "barrier": 78.9, "reaction_energy": 1.1, "error": 0.7}, {"product": "C=N/C(C)=C/Br.CCNN", "barrier": 81.7, "reaction_energy": 26.1, "error": 0.7}, {"product": "C=N/C(C)=C\\Br.CCNN", "barrier": 91.1, "reaction_energy": 26.5, "error": 0.8}, {"product": "C=C=NC.NNCCCBr", "barrier": 94.8, "reaction_energy": 32.9, "error": 0.7}, {"product": "C/N=C(/C)C(C)Br.C=NN", "barrier": 104.2, "reaction_energy": 13.9, "error": 0.7}]}


{"reactant": "COC1COC(N)=C1C", "reactions_kcal_mol": [{"product": "COC1(N)OCC=C1C", "barrier": 49.9, "reaction_energy": -6.0, "error": 0.6, "type": "[1,3] shift of a group"}, {"product": "CO[C@H]1C[C@@]1(C)C(N)=O", "barrier": 51.4, "reaction_energy": -7.3, "error": 2.1, "type": "[1,3] shift of a group"}, {"product": "COC/C=C(/C)C(N)=O", "barrier": 55.9, "reaction_energy": -12.8, "error": 0.7}, {"product": "CO/C(C)=C(\\C)C(N)=O", "barrier": 64.4, "reaction_energy": -16.8, "error": 0.6}, {"product": "COC(CO)C(C)=C=N", "barrier": 67.7, "reaction_energy": 20.1, "error": 0.6}]}


{"reactant": "C#[N+][O-].O/C=C\\Oc1ccccc1", "reactions_kcal_mol": [{"product": "O/C=C\\OC1=CC=C[C@H]2ON=C[C@@H]12", "barrier": 22.8, "reaction_energy": -13.4, "error": 0.9, "type": "cycloaddition"}]}


{"reactant": "COC(=O)/C=C/O.CS", "reactions_kcal_mol": [{"product": "COC(=O)CC(O)SC", "barrier": 45.2, "reaction_energy": -19.4, "error": 0.6, "type": "addition"}, {"product": "CO.CSC(=O)/C=C/O", "barrier": 46.6, "reaction_energy": 5.6, "error": 0.6}, {"product": "COC(=O)C(CO)SC", "barrier": 54.7, "reaction_energy": -16.9, "error": 0.7, "type": "addition"}, {"product": "CO/C(O)=C/C(O)CS", "barrier": 55.2, "reaction_energy": 6.7, "error": 0.6, "type": "addition"}, {"product": "COC(O)(/C=C/O)CS", "barrier": 78.6, "reaction_energy": 5.3, "error": 0.6, "type": "addition"}]}


{"reactant": "CC(C)/C=C/O.CO", "reactions_kcal_mol": [{"product": "CC(C)CC(O)CO", "barrier": 62.2, "reaction_energy": -26.7, "error": 2.0, "type": "addition"}]}


{"reactant": "C=P(C)(C)C.O/C=C/C1CO1", "reactions_kcal_mol": [{"product": "CP(C)(C)(C)O/C=C/C1CO1", "barrier": -7.3, "reaction_energy": -25.0, "error": 0.8, "type": "addition"}]}


{"reactant": "CC(C)(C)C(C#[O+])C=O", "reactions_kcal_mol": [{"product": "C[C+](C)C(C)C=O.[C-]#[O+]", "barrier": 32.0, "reaction_energy": 13.5, "error": 0.4, "type": "loss of carbon monoxide"}, {"product": "CC(C)(C)CC#[O+].[C-]#[O+]", "barrier": 44.0, "reaction_energy": -12.3, "error": 0.4, "type": "loss of carbon monoxide"}, {"product": "CC1(C)CC(=O)C1C=[OH+]", "barrier": 52.8, "reaction_energy": 6.9, "error": 0.4}, {"product": "CC(C)(C)C(=C=[OH+])C=O", "barrier": 93.9, "reaction_energy": 37.6, "error": 0.4}, {"product": "CC1C(=O)[O+]=CC1(C)C", "barrier": 97.6, "reaction_energy": -17.2, "error": 0.5}]}


{"reactant": "C[C@H]1COC2=NC[C@@H]1SS2", "reactions_kcal_mol": [{"product": "C=NC(=S)OCC(C)C=S", "barrier": 32.6, "reaction_energy": -6.6, "error": 0.7}, {"product": "C[C@H]1CN2C[C@@H]1SSC2=O", "barrier": 35.0, "reaction_energy": -46.1, "error": 0.7, "type": "[1,3] shift of a group"}, {"product": "CC1COC(=S)N1CC=S", "barrier": 47.1, "reaction_energy": -28.9, "error": 2.2}, {"product": "C[C@H]1COC(=S=S)N2C[C@H]12", "barrier": 48.4, "reaction_energy": 2.0, "error": 2.1, "type": "[1,4] shift of a group"}]}


{"reactant": "C=CC(O)=C=C=NC", "reactions_kcal_mol": [{"product": "C=CC(=O)C=C=NC", "barrier": 35.5, "reaction_energy": -21.4, "error": 0.6, "type": "[1,3] hydrogen shift"}, {"product": "C=CC(=O)C#CNC", "barrier": 39.2, "reaction_energy": -4.6, "error": 0.6, "type": "[1,5] hydrogen shift"}, {"product": "C=C=C(O)C#CNC", "barrier": 76.2, "reaction_energy": 23.9, "error": 0.6, "type": "[1,5] hydrogen shift"}, {"product": "C#C.C/N=C/C#CO", "barrier": 79.1, "reaction_energy": 51.7, "error": 0.6, "type": "loss of acetylene"}]}


{"reactant": "F[C@H]1C[C@H]1S[Si@H](F)Cl", "reactions_kcal_mol": [{"product": "F[C@H](C=S)C[Si@H](F)Cl", "barrier": 51.9, "reaction_energy": 2.9, "error": 0.6}, {"product": "C1[C@H]2S[C@H]12.F[SiH](F)Cl", "barrier": 57.3, "reaction_energy": 2.3, "error": 0.6}, {"product": "F[C@@H](CC=S)[Si@H](F)Cl", "barrier": 59.1, "reaction_energy": 9.2, "error": 0.6}, {"product": "C=C[C@H](F)S[Si@H](F)Cl", "barrier": 62.0, "reaction_energy": -8.2, "error": 2.1}, {"product": "CC(F)/C=[S+]/[Si-](F)Cl", "barrier": 62.1, "reaction_energy": 27.1, "error": 0.6}, {"product": "C/C(F)=C/S[SiH](F)Cl", "barrier": 67.4, "reaction_energy": -14.5, "error": 0.6}, {"product": "F.F[SiH](Cl)SC1C=C1", "barrier": 79.6, "reaction_energy": 31.9, "error": 0.6, "type": "loss of hydrogen fluoride"}, {"product": "F[SiH](Cl)SC1(F)CC1", "barrier": 107.7, "reaction_energy": -2.3, "error": 0.6}]}


{"reactant": "C=C1C=C(O)C1SN", "reactions_kcal_mol": [{"product": "C=C=C/C(O)=C/SN", "barrier": 36.1, "reaction_energy": 3.7, "error": 0.6, "type": "ring opening"}, {"product": "C=C(C=C=O)CSN", "barrier": 75.7, "reaction_energy": -13.8, "error": 0.6}, {"product": "CC1=CC(O)=C1SN", "barrier": 77.6, "reaction_energy": 27.9, "error": 0.6, "type": "[1,5] hydrogen shift"}, {"product": "CC1=CC(=O)C1SN", "barrier": 78.3, "reaction_energy": -14.1, "error": 0.6, "type": "[1,5] hydrogen shift"}]}


{"reactant": "C/C=N\\C(N)=O.CC1=C(Cl)NO1", "reactions_kcal_mol": [{"product": "CC(CC1=C(Cl)NO1)/N=C(/N)O", "barrier": 47.0, "reaction_energy": -8.3, "error": 0.8, "type": "addition"}]}